Easiest calculated reactions found for C#CCC=C, by partner (gas phase, no zero-point energy; relative to separate molecules; ±0.5 kcal/mol)

| partner | products | barrier (kcal/mol) | reaction energy (kcal/mol) |
|---|---|---|---|
| formaldehyde oxide | C#CCC1COOC1 | -0.3 | -65.4 |
| methyl azide | C#CCC1CN=NN1C | 19.4 | -28.9 |
| hydrogen cyanide | C=CC=C=CC=N | 32.6 | -17.2 |
| hydrogen fluoride | C#CCC(C)F | 45.5 | -17.6 |
| methanethiol | C#CCCCSC | 48.3 | -24.3 |
| hydrogen sulfide | C=CCC(=C)S | 49.5 | -34.3 |